Isomers by computed energy, kcal/mol (electronic energies, gas phase; best shapes found; ±0.8 kcal/mol)

| isomer | energy |
|---|---|
| C=C[C@@H]1C[C@](F)(SP)C(=O)N1 | 0 |
| O=C1N2CC[C@@H]2C[C@]1(F)SP | 14 |
| F[C@]1(SP)C[C@H]2CCOC1=N2 | 66 |
| F[C@]1(SP)[C@@H]2[C@H]3CCO[C@]21N3 | 79 |